Calculated relative energies of isomers, kcal/mol (electronic energies, gas phase; best shapes found)

isomer,energy
C=NB(C)C(=C=O)CC,0.0
CCC(=C=O)B1CN1C,25.5 ± 0.6
C=NCBC(=C=O)CC,31.5 ± 0.6
CCC1B2CN2CC1=O,33.4 ± 0.6
C=NC/B=C(\C=O)CC,60.3 ± 0.6

isomer,energy
N=C1COC(=C=O)CC1=N,0.0
O=C=C1CC2=C(CO1)NN2,46.9 ± 0.7
O=C=C1CC2=[NH+][N-]C2CO1,57.5 ± 0.7
O=C=C1CC2N=[NH+][C-]2CO1,57.7 ± 0.7
[O-]C1=C2CC3=[NH+]NC31CO2,100.7 ± 2.1

isomer,energy
C/N=C(/N)CO,0.0
N=C(CN)CO,0.2 ± 0.4
NC1(CO)CN1,15.2 ± 0.4
[CH2-]/[NH+]=C(\N)CO,39.5 ± 0.4
N[C-]1COC[NH2+]1,58.8 ± 0.4
[NH3+]C1(CO)[CH-]N1,90.3 ± 0.4

isomer,energy
CN[SiH2]N(C)C(=O)C(C)C,0.0
CN[SiH2]C(C)(C)C(=O)NC,14.6 ± 0.7
C/N=C(/O)C(C)(C)[SiH2]NC,33.5 ± 0.7